Calculated reactions, lowest barriers found (gas phase, no zero-point energy; products apart; ±0.6 kcal/mol)

CSNC(=O)NCO

| product | reaction energy (kcal/mol) | barrier (kcal/mol) | kind |
|---|---|---|---|
| C=O.CSNC(=N)O | 32 | 34 | loss of formaldehyde |
| CS/N=C(/O)NCO | 13 | 42 | [1,3] hydrogen shift |
| C=S.N=C(O)NCO | 31 | 48 |  |
| CS[NH2+]/C([O-])=N/CO | 40 | 54 | [1,3] hydrogen shift |
| C=NC(=O)NSC.O | 21 | 56 | loss of water |